Loss of formaldehyde: 6 computed examples (gas phase, electronic energies; products apart; closed-shell steps only; from a machine-learned potential)

barrier, reaction energy in kJ/mol
CCCOC | C=O.CCC | 369 ± 8 | 37 ± 1
OCCCCCO | C=O.CCCCO | 373 ± 1 | 79 ± 1
CO[C@@H](C)C[C@@H](C)CCO | C=O.COC(C)CC(C)C | 384 ± 2 | 73 ± 2
CC(=O)CCCCCO | C=O.CCCCC(C)=O | 391 ± 2 | 77 ± 2
COP(=O)(OC)OCCCCO | C=O.CCCOP(=O)(OC)OC | 395 ± 4 | 77 ± 4
CC#CCCCC(=O)OC | C=O.CC#CCCC[C]O | 453 ± 2 | 379 ± 2